Computed reactions, easiest found (gas phase, electronic energies; products apart; machine-learned potential)

{"reactant": "CC(C)C(C)(C)C(O)C(N)=O", "reactions_kcal_mol": [{"product": "CC(C)C(C)(C)[C@@H]1O[C@]1(N)O", "reaction_energy": 32, "barrier": 47, "error": 1}, {"product": "C=C(C)C(C)C.N/C(O)=C/O", "reaction_energy": 48, "barrier": 80, "error": 1}, {"product": "CC(C)C(C)C.NC(=O)C=O", "reaction_energy": 17, "barrier": 92, "error": 1}]}

{"reactant": "SC1CCSCO1", "reactions_kcal_mol": [{"product": "OCSCCC=S", "reaction_energy": 12, "barrier": 42, "error": 1}, {"product": "C1=COCSC1.S", "reaction_energy": 19, "barrier": 64, "error": 1, "type": "loss of hydrogen sulfide"}, {"product": "OCSC/C=C/S", "reaction_energy": 13, "barrier": 74, "error": 1}, {"product": "C=CC(S)OCS", "reaction_energy": 19, "barrier": 79, "error": 2}, {"product": "CCSCOC=S", "reaction_energy": 9, "barrier": 79, "error": 1}, {"product": "SCC1CSCO1", "reaction_energy": 2, "barrier": 94, "error": 1}]}

{"reactant": "CN[C@@H]1[C@H](N)NC1(C)C", "reactions_kcal_mol": [{"product": "CNC(C=N)C(C)(C)N", "reaction_energy": -6, "barrier": 51, "error": 1}, {"product": "CC(C)=N.CN/C=C\\N", "reaction_energy": 11, "barrier": 62, "error": 1, "type": "retro-[2+2] cycloaddition"}, {"product": "C[NH2+][CH-]C(C)(C)NC=N", "reaction_energy": 41, "barrier": 63, "error": 1}, {"product": "CNC=C(C)C.N=CN", "reaction_energy": 4, "barrier": 74, "error": 2, "type": "retro-[2+2] cycloaddition"}]}